Calculated reaction energies (electronic energies, gas phase; products apart; closed-shell steps only; machine-learned potential, ±0.6 kcal/mol)

C[SiH](Br)CC(C)(C)N
1. CC1(C)C[Si](C)(Br)N1.[H][H]; reaction energy 10.2 kcal/mol
2. CC(C)=C[SiH](C)Br.N; reaction energy 15.6 kcal/mol
3. C=C(C)C[SiH](C)Br.N; reaction energy 16.5 kcal/mol
4. CC(C)=N.C[SiH](C)Br; reaction energy 14.6 kcal/mol
5. Br.C/[SiH]=C/C(C)(C)N; reaction energy 77.6 kcal/mol
6. C=C(C)N.C[SiH](C)Br; reaction energy 18.4 kcal/mol
7. C.CC(=N)C[SiH](C)Br; reaction energy 12.8 kcal/mol

* * *

O=C1CCCC(O)(Cl)O1
1. Cl.O=C1CCCC(=O)O1; reaction energy 1.6 kcal/mol
2. O=C(O)CCCC(=O)Cl; reaction energy -7.3 kcal/mol
3. O=C=CCCC(O)(O)Cl; reaction energy 29.0 kcal/mol
4. O=C1CCC(O)(CCl)O1; reaction energy -2.4 kcal/mol

* * *

CC[C@@H](N)[C@](C)(CO)SC
1. C=C(CO)C(N)CC.CS; reaction energy 24.3 kcal/mol
2. CC[C@@H](N)[C@@](C)(S)COC; reaction energy 10.4 kcal/mol
3. C=O.CC[C@@H](N)[C@@H](C)SC; reaction energy 21.4 kcal/mol
4. C/C=C\N.CSC(C)CO; reaction energy 20.7 kcal/mol
5. C/C=C/N.CSC(C)CO; reaction energy 21.0 kcal/mol
6. CCC=N.CSC(C)CO; reaction energy 18.8 kcal/mol